[1,5] shift of a group, calculated barrier and reaction energy (gas phase, electronic energies; closed-shell steps only; ±0.6 kcal/mol)

barrier, reaction energy in kcal/mol
CC1(S)C=CC=C1O | CC1=C(O)C=CC1S | 36 | -1
NNC1=NC(O)=C(N)C1CS | NNC1(CS)C=C(N)C(O)=N1 | 45 | -3
CC1=COCC1=O | C/C(C=O)=C1/CO1 | 53 | +36
CC#C/C(=C\CO)NC | C=CC(=C=C(C)O)NC | 56 | -3
CC1=CC(C)(C)CC=C1 | CC1=CC(C)CC(C)=C1 | 61 | -2
CC/C(C#CO)=N/C(C)Br | CCC(=C=C(C)O)/N=C/Br | 72 | -6